Isomers by computed energy, kcal/mol (gas phase, no zero-point energy; best shapes found; ±0.6 kcal/mol)

isomer,energy
COC(=O)SNC=O,0.0
COC(=O)NSC=O,1.7
NSC1OCC(=O)O1,11.0
COC1OC(=O)NS1,11.8
COC1OC(O)=NS1,19.6

isomer,energy
CC(C)(C)/C=N/C(=O)CS(C)(=O)=O,0.0
CC(C)(C)/C=N/C(=O)C=S(C)(=O)O,37.0
C=S(C)(=O)OC(N=C=O)C(C)(C)C,40.3
C=S(=O)(O)CC(=O)/N=C/C(C)(C)C,44.5